Calculated relative energies of isomers, kcal/mol (gas phase, electronic energies; best shapes found; from a machine-learned potential)

CS[C@@]1(C)CC[C@@H](O)C1  0.0
CCC(C)(CC=O)SC  6.3 ± 0.6
CCC(C)(/C=C\O)SC  9.4 ± 0.6

OC1CNCCC1=S  0.0
C=C1SCNCC1O  5.9 ± 0.6
CNCCC(=S)C=O  16.6 ± 0.6
O=CCNCCC=S  20.3 ± 0.6
OC1C[NH2+]CC=C1[S-]  29.2 ± 0.6
CCNCC1OC1=S  32.5 ± 0.6
O[C@@H]1C=[NH+]CC[C@H]1[S-]  34.9 ± 0.6

CCCC(C)OC(=O)CC  0.0
CC[C@@]1(O)CCC[C@H](C)O1  7.0 ± 0.4
CCC(=O)CCCC(C)O  12.9 ± 0.4

C/C([O-])=C/C#N  0.0
C=C([O-])CC#N  14.6 ± 0.4
CC(=O)C1[C-]=N1  49.3 ± 0.4
[CH-]=C(C)OC#N  70.2 ± 0.4

CC(F)(Cl)/C=N/C[SiH3]  0.0
C=N[C@H](F)[C@](C)([SiH3])Cl  0.6 ± 0.6
CC(Cl)(CF)/N=C/[SiH3]  2.7 ± 0.6
CC(Cl)(CF)N1C[SiH2]1  2.8 ± 0.6
C=C(Cl)C(F)NC[SiH3]  6.3 ± 0.6
C[C@@]1(Cl)[C@@H](F)N1C[SiH3]  16.7 ± 0.6

CC(=O)/[N+](C)=C/Cl  0.0
CC1=[N+](C)C(Cl)O1  9.2 ± 0.5
C/N=C(\Cl)C(C)=[OH+]  11.9 ± 0.5
[CH2-]/[N+](=C\Cl)C(C)=[OH+]  60.2 ± 2.1

CC1CCC(=S)N1  0.0
C/C=C/CC(N)=S  15.1 ± 0.5
C/C=C/CC(=N)S  25.9 ± 0.5
C/C=C/C=C(\N)S  27.2 ± 0.5
C=C[C@@H]1C[C@@]1(N)S  42.0 ± 0.5

CS[C@@H](C)SN[C@H](C)C#N  0.0
C/C=C/N=N/SC(C)SC  27.5 ± 0.7
CC=C=NNSC(C)SC  44.0 ± 0.7

CO[C@@H]1S[C@@H](S)NCC1=O  0.0
CO[C@@H]1S[C@@H]([S-])[NH2+]CC1=O  16.4 ± 0.7
C=N[C@H](S)S[C@H](C=O)OC  20.3 ± 0.7

N#C/N=C1/CSC(=O)C1  0.0
N#C/N=C1\CC(=O)CS1  2.9 ± 0.7
O=C1CC2(CS2)N=C=N1  41.7 ± 0.6